N#CCO with 7 partners: lowest computed barriers found (electronic energies, gas phase; relative to separate molecules; ±2 kJ/mol)

methylborane: CB/N=C/CO, barrier 18 kJ/mol, ΔE -178 kJ/mol
hydroxyborane: N#CCO[BH2-][OH2+], barrier 56 kJ/mol, ΔE -36 kJ/mol
formic acid: N=C(CO)OC=O, barrier 89 kJ/mol, ΔE -25 kJ/mol
isoprene: CC1=CCN=C(CO)C1, barrier 115 kJ/mol, ΔE -125 kJ/mol
phosphaethene: CPN=C=CO, barrier 117 kJ/mol, ΔE -21 kJ/mol
phenol: N=C(CO)C1C=CC=CC1=O, barrier 130 kJ/mol, ΔE 27 kJ/mol
pyridine: OCC1=N[C@H]2C=C[C@@H]1C=N2, barrier 160 kJ/mol, ΔE 49 kJ/mol